Addition: 25 computed examples (electronic energies, gas phase; relative to separate molecules; closed-shell steps only)

reaction energy, barrier in kcal/mol
- C=CC=C=S.ClCC1=NNO1 → S=C=C=CCC1(CCl)NNO1: 0.9 ± 0.8, 37.4 ± 0.8
- CNC.N#C/C=C\B(O)O → CNCC(C#N)CB(O)O: -23.2 ± 0.7, 54.8 ± 0.7
- CBC.C[Si](C)(C)/C=C/C#N → CBCC(CC#N)[Si](C)(C)C: -20.1 ± 0.8, 79.3 ± 0.8
- N#C/C=C/S.NO → N=C(/C=C/S)NO: -13.2 ± 0.5, 51.9 ± 0.5
- CC(C)/C=C\C#N.N → CC(C)C(N)CC#N: -14.1 ± 0.6, 42.7 ± 0.6
- BC.N#C/C=C\Br → CB/N=C\C=C/Br: -41.8 ± 0.5, 6.4 ± 0.5
- N#C/C=C/Br.c1cc[nH]c1 → N#C/C(=C/Br)C1C=CCN1: 2.5 ± 0.7, 50.9 ± 0.7
- C1=CCC=C1.CS(=O)(=O)/C=C/C#N → C=S(=O)(/C=C/C#N)OC1C=CCC1: 32.1 ± 0.9, 57.6 ± 0.9
- C=CC#N.c1cc[nH]c1 → C[C@H](C#N)[C@H]1C=CN=C1: -7.3 ± 0.6, 48.6 ± 0.6
- CBC.COC(=O)/C=C/C#N → COC(=O)C(C=C=N)B(C)C: -10.2 ± 0.8, 56.8 ± 0.8
- Cl.N#C/C=C/Cl → N#CCC(Cl)Cl: -14.9 ± 0.4, 47.2 ± 0.5
- Br.CC#C/C=C/C#N → C/C=C(Br)\C=C\C#N: -30.0 ± 0.6, 37.5 ± 2.1
- CO.N#C/C=C\c1ccco1 → COC(C#N)Cc1ccco1: -10.3 ± 0.8, 60.9 ± 0.8
- C=CC(=C)OC.N#C/C=C/Br → C=C=C(CC(Br)CC#N)OC: -12.5 ± 0.8, 34.7 ± 0.8
- C=CC#N.CNC → CN(C)CC=C=N: 4.8 ± 0.5, 37.1 ± 0.5
- N#C/C=C/N.[SiH4] → NCC=C=N[SiH3]: -9.8 ± 0.4, 49.5 ± 0.4
- C=CC(=C)C.CC(=O)C/C=C/C#N → C=CC(=C)CC(=N)/C=C/CC(C)=O: -6.0 ± 0.9, 38.5 ± 0.9
- N#C/C=C\O.[SiH4] → O/C=C\C=N\[SiH3]: -28.8 ± 0.4, 48.8 ± 0.4
- CBC.CC(=O)/C=C/C#N → CBCC(C#N)/C=C(/C)O: -11.0 ± 0.7, 43.1 ± 0.7
- Br.N#C/C=C/C(F)(F)F → N=C=CC(Br)C(F)(F)F: 5.3 ± 0.7, 38.3 ± 0.7
- C=CC#N.O → N#CCCO: -12.9 ± 0.3, 51.6 ± 0.3
- CCO.N#C/C=C/Cl → CCOC(Cl)CC#N: -22.7 ± 0.6, 46.4 ± 0.6
- CN.N#C/C=C/B(O)O → CNC(C=C=N)B(O)O: 14.7 ± 0.6, 48.1 ± 0.7
- N#C/C=C\F.[SiH4] → N=C=CC(F)[SiH3]: -1.5 ± 0.4, 64.7 ± 0.4
- N#C/C=C/c1cccs1.S → N#CC/C=C1/SC=CC1S: 4.3 ± 0.7, 39.0 ± 0.7